Isomers, calculated energies in kcal/mol (electronic energies, gas phase; best shapes found; ±0.7 kcal/mol)

isomer,energy
C/C=C/[P+](C)(C)C(C)=O,0.0
C/C=C/P(C)[O+]=C(C)C,10.7
CC(=O)/[P+](C)=C\C(C)C,29.1

isomer,energy
N#CC(=O)Cc1ccc(N)cc1,0.0
N#C[C@@H]1O[C@@H]1c1ccc(N)cc1,20.6
N#C[C@@H]1O[C@@H]1C1=CCC(=N)C=C1,48.9